Calculated reaction path (gas phase, electronic energies; ±0.6 kcal/mol)

CC(O)(F)CCCCN → CC(=O)CCCCN.F (loss of hydrogen fluoride)

Reactant (Å):
C 2.2 2.5 -1.0
C 0.9 1.9 -0.7
O -0.0 2.1 -1.7
F 0.4 2.7 0.4
C 0.9 0.5 -0.2
C -0.5 -0.0 0.1
C -0.4 -1.5 0.6
C -1.8 -2.0 1.0
N -1.7 -3.4 1.5
H 2.9 2.4 -0.1
H 2.7 1.9 -1.8
H 2.1 3.5 -1.3
H 0.0 3.0 -2.1
H 1.3 -0.1 -1.1
H 1.6 0.4 0.6
H -1.2 0.0 -0.7
H -0.9 0.6 0.9
H -0.0 -2.1 -0.2
H 0.2 -1.6 1.5
H -2.5 -1.9 0.2
H -2.2 -1.4 1.8
H -2.6 -3.7 1.8
H -1.3 -4.0 0.8

Transition state (Å), 41.1 kcal/mol above it:
C 2.4 2.4 -1.1
C 1.0 1.7 -1.0
O 0.1 2.1 -1.8
F 0.2 2.9 0.2
C 1.0 0.4 -0.2
C -0.4 -0.0 0.1
C -0.4 -1.5 0.6
C -1.8 -1.9 1.0
N -1.8 -3.3 1.5
H 2.9 2.4 -0.2
H 2.9 1.9 -1.9
H 2.2 3.4 -1.4
H -0.3 2.8 -0.9
H 1.5 -0.3 -0.9
H 1.6 0.5 0.7
H -1.1 0.0 -0.8
H -0.9 0.6 0.8
H -0.0 -2.1 -0.1
H 0.2 -1.5 1.5
H -2.5 -1.8 0.1
H -2.2 -1.3 1.8
H -2.7 -3.6 1.8
H -1.5 -3.9 0.7

Product (Å), at -0.6 kcal/mol:
C 2.7 2.1 -1.2
C 1.3 1.8 -0.8
O 0.4 2.6 -0.9
F -2.1 2.7 -0.2
C 1.1 0.4 -0.3
C -0.3 0.0 0.1
C -0.4 -1.4 0.6
C -1.8 -1.8 1.0
N -1.9 -3.1 1.5
H 3.4 2.1 -0.4
H 3.1 1.4 -2.0
H 2.7 3.2 -1.6
H -1.2 2.6 -0.5
H 1.5 -0.3 -1.1
H 1.8 0.2 0.5
H -1.0 0.2 -0.8
H -0.6 0.7 0.9
H -0.0 -2.1 -0.2
H 0.3 -1.6 1.5
H -2.5 -1.6 0.1
H -2.2 -1.1 1.7
H -2.8 -3.4 1.8
H -1.6 -3.8 0.8

Bond lengths, start to saddle to product (Å; atoms in order): C2–F4 1.40, 1.89, 3.62; O3–H13 0.96, 1.15, 1.70; F4–H13 2.48, 1.25, 0.94


C=C1C=NCNN1 → CC1=CN=CNN1 ([1,5] hydrogen shift)

Reactant (Å):
C 1.4 -1.7 0.5
C 0.5 -0.7 0.2
C -0.9 -0.9 0.2
N -1.8 -0.0 -0.0
C -1.3 1.3 -0.2
N 0.0 1.3 -0.8
N 0.9 0.6 0.1
H 2.5 -1.6 0.5
H 1.0 -2.7 0.6
H -1.2 -2.0 0.3
H -1.3 1.8 0.8
H -2.0 1.8 -0.9
H 0.4 2.3 -0.8
H 1.9 0.7 -0.2

Transition state (Å), 51.0 kcal/mol above it:
C 0.6 -0.6 1.3
C 0.7 -0.9 -0.1
C -0.7 -1.3 -0.6
N -1.5 -0.2 -0.6
C -0.9 0.9 -0.1
N 0.2 1.3 -0.8
N 1.2 0.2 -0.9
H 1.5 -0.1 1.7
H 0.1 -1.3 1.9
H -1.1 -2.2 -0.8
H -0.3 0.4 1.1
H -1.6 1.8 0.2
H 0.7 2.1 -0.3
H 1.1 -0.1 -1.9

Product (Å), at -9.0 kcal/mol:
C 1.1 -1.3 1.2
C 0.3 -0.5 0.3
C -1.0 -0.8 -0.1
N -1.8 -0.0 -1.0
C -1.3 1.2 -1.2
N -0.1 1.7 -0.7
N 0.8 0.7 -0.2
H 2.1 -1.5 0.7
H 0.6 -2.2 1.5
H -1.5 -1.6 0.4
H 1.4 -0.7 2.1
H -1.9 1.9 -1.7
H -0.2 2.5 -0.1
H 1.5 0.5 -1.0

Bond lengths, start to saddle to product (Å; atoms in order): C5–H11 1.10, 1.47, 4.63; C1–H11 4.45, 1.36, 1.09


CC[SiH2]SNOC(C)=C=O → CC[Si@H]1SNO[C@@]1(C)C=O

Reactant (Å):
C 3.0 0.5 -1.9
C 1.7 -0.3 -2.0
Si 0.8 -0.5 -0.4
S 0.2 1.5 0.2
N -0.4 1.1 1.8
O -1.8 1.3 1.8
C -2.5 0.2 1.3
C -2.5 -1.1 2.1
C -2.9 0.3 0.1
O -3.4 0.4 -1.0
H 3.5 0.6 -2.9
H 3.7 0.1 -1.2
H 2.8 1.5 -1.5
H 1.1 0.2 -2.8
H 1.9 -1.3 -2.4
H 1.7 -1.0 0.6
H -0.4 -1.3 -0.6
H -0.1 1.8 2.4
H -3.1 -1.9 1.5
H -1.5 -1.5 2.3
H -3.0 -0.9 3.0

Transition state (Å), 31.7 kcal/mol above it:
C 2.4 0.4 -2.0
C 1.0 -0.3 -1.9
Si 0.2 -0.3 -0.2
S 0.6 1.7 0.5
N -0.2 1.5 2.0
O -1.6 1.2 1.8
C -1.6 -0.0 1.2
C -1.6 -1.3 2.0
C -2.1 0.1 -0.1
O -2.5 0.6 -1.0
H 2.8 0.4 -3.0
H 3.1 -0.0 -1.3
H 2.3 1.5 -1.7
H 0.3 0.2 -2.6
H 1.0 -1.3 -2.3
H 0.9 -1.3 0.7
H -1.1 -1.2 -0.7
H -0.3 2.5 2.4
H -1.4 -2.1 1.4
H -0.8 -1.2 2.7
H -2.5 -1.4 2.5

Product (Å), at -26.0 kcal/mol:
C 2.3 0.3 -2.1
C 0.9 -0.1 -1.7
Si 0.6 -0.1 0.2
S 1.0 1.9 1.0
N -0.4 1.6 2.1
O -1.5 1.2 1.3
C -1.2 -0.1 0.8
C -1.3 -1.2 1.9
C -2.1 -0.4 -0.3
O -2.8 0.4 -0.9
H 2.4 0.3 -3.2
H 3.0 -0.4 -1.7
H 2.5 1.3 -1.8
H 0.1 0.6 -2.1
H 0.6 -1.1 -2.1
H 1.4 -1.1 0.8
H -2.1 -1.5 -0.6
H -0.7 2.5 2.4
H -1.1 -2.2 1.5
H -0.7 -1.0 2.7
H -2.4 -1.2 2.3

Changing bonds at start, saddle and product (Å; atoms numbered as listed): Si3–H17 1.48, 1.63, 3.20; Si3–C7 3.75, 2.32, 1.94; C9–H17 3.08, 1.70, 1.11